Loss of water, calculated reaction energy and barrier (gas phase, electronic energies; products apart; closed-shell steps only; machine-learned potential, ±0.4 kcal/mol)

reaction energy, barrier in kcal/mol
O=C(O)/C=C(\O)CS | O.O=C=CC(=O)CS | +33.3 | 32.2
CC(O)/C=C(/O)S | CC(O)C=C=S.O | +14.8 | 44.1
CS/C=C(\C)O | CC#CSC.O | +28.7 | 77.2
C=C(O)C[SiH3] | C#CC[SiH3].O | +29.7 | 83.5
C=C/C=C(\O)CCC | C=CC=C=CCC.O | +29.3 | 86.2
C/C(O)=C/C1CO1 | C=C=CC1CO1.O | +35.1 | 88.6